Calculated relative energies of isomers, eV (gas phase, no zero-point energy; best shapes found; ±0.03 eV)

isomer,energy
CC1=CCOC1(C)NN,0.00
C[C@@]12CCO[C@]1(C)NN2,0.18
C/C=C/CO/C(C)=N/N,0.38
C/C(CC=O)=C(/C)NN,0.41
C=C(NN)/C(C)=C\CO,0.80

---

isomer,energy
CCC1=C(NC)CCO1,0.00
CC=C=C(CCO)NC,0.84
CCC1=C(CCO)N1C,2.26

---

isomer,energy
CCNC(C=O)COC,0.00
CCN/C(=C/O)COC,0.25
CCN1[C@@H](O)[C@@H]1COC,0.78
CC[NH2+]C([C-]=O)COC,2.47

---

isomer,energy
C[C@@]1(O)CN=C[C@@H]1O,0.00
C/N=C\C(O)C(C)=O,0.39
CC(=O)CN/C=C/O,0.52

---

isomer,energy
CP[C@@H]1/C(=C/N)[C@H]1C,0.00
C[C@@H]1CPC[C@@H]1[C]N,0.04
CPCC(C)C#CN,0.08

---

isomer,energy
CP(S)/N=C(/N)F,0.00
CP(S)NC(=N)F,0.01
CP([S-])NC(=[NH2+])F,0.26